[4+2] cycloaddition: 6 computed examples (gas phase, electronic energies; relative to separate molecules; machine-learned potential, ±0.8 kcal/mol)

(barrier; kcal/mol)
C/C(O)=C(/N)Br.C=NC(=S)Cl>>C[C@@]1(O)SC(Cl)=NC[C@@]1(N)Br  12.4
C=C1C=NC1.C=c1ooc(=S)c1=C>>S=c1ooc2c1CC1(C=NC1)CC2  14.9
C=CC#COO.C=CC=C=S>>C=CC1=C(OO)C(=S)C=CC1  21.1
C/C=N/C#CBr.CCC#CC#N>>CCC#CC1=NC(C)N=C=C1Br  26.1
C=CC(=C)CF.CS/N=C(\C)N>>CSN1CC(CF)=CCC1(C)N  32.0
C=C1C(=O)C1Br.O=C1N=CC=N1>>O=C1[C@@H](Br)[C@]12C[C@H]1C=NC(=N1)O2  49.1